Calculated reactions, lowest barriers found (gas phase, no zero-point energy; products apart; closed-shell steps only; machine-learned potential)

reaction, barrier, reaction energy (kJ/mol)
C=N[C@]1(Cl)C(Br)=C[C@@H]2NN21>>C=NC1(Cl)N=[NH+][CH-]C=C1Br  189 ± 9  -53 ± 3
C=N[C@]1(Cl)C(Br)=C[C@@H]2NN21>>C=[NH+][C-](Cl)/C(Br)=C\C1N=N1  216 ± 3  124 ± 3
C=N[C@]1(Cl)C(Br)=C[C@@H]2NN21>>C#N.ClC1=C(Br)CC2NN12  243 ± 3  12 ± 3
C=N[C@]1(Cl)C(Br)=C[C@@H]2NN21>>C/N=C(Cl)/C(Br)=C\C1N=N1  270 ± 3  -6 ± 3
C=N[C@]1(Cl)C(Br)=C[C@@H]2NN21>>C=N[C@@]1(Cl)N=NC=C[C@@H]1Br  315 ± 9  -44 ± 3
C/C=C(/Br)[BH2-]CC1=[NH+]N(O)C1>>Br.C/C=C/BCC1=NN(O)C1  90 ± 3  -34 ± 3
C/C=C(/Br)[BH2-]CC1=[NH+]N(O)C1>>C/C=C(/Br)[BH2-]CC(=[NH2+])CN=O  157 ± 9  -111 ± 3
C/C=C(/Br)[BH2-]CC1=[NH+]N(O)C1>>B/C(Br)=C\C.C=C1CN=N1.O  206 ± 3  -16 ± 3
C=C(CON)NC>>C=C(C)NC.N=O  197 ± 2  95 ± 2
C=C(CON)NC>>[CH2-]/[NH+]=C(\C)CON  225 ± 2  108 ± 2
C=C(CON)NC>>C/N=C(/C)CON  268 ± 2  2 ± 2